Isomers by computed energy, kcal/mol (gas phase, electronic energies; best shapes found)

C=N[C@]1(C)S[C@H]1C#CC < C#CC(=C)C/N=C(\C)S < C=C=C=CC(C)(S)N=C
0.0, 2.5 ± 0.6, 16.7 ± 0.6

---

CC/C(C=O)=C\N < C/C=C/C(N)=C/O < C/C=C1/[C@H](N)[C@@H]1O < C[C@H](O)C1=C[C@H]1N
0.0, 11.4 ± 0.5, 41.0 ± 0.5, 51.7 ± 0.5

---

CC1=C(C#N)CNCN1 < CC(=N)C1=C=NCNC1 < C=NCNC#CC(C)=N
0.0, 49.2 ± 0.7, 56.8 ± 0.7

---

CC(CC(=O)NC=O)P(C)C < CP(C)C(CC=O)CC(N)=O < CP(C)[C@H]1C=C(N)O[C@H](O)C1 < CP(C)C(CC=O)CC(=N)O < CP(C)C(/C=C(\N)O)CC=O
0.0, 6.2 ± 0.8, 19.4 ± 0.8, 19.7 ± 0.8, 31.0 ± 0.8

---

CC/C(C(=N)N)=C1/CC=N1 < C=CN=C=C(CC)C(=N)N < C=C/N=C/C1(C(=N)N)CC1 < C/C=C(/C(=N)N)C1=NC1C < CCC1=C(N)NCC2N=C12
0.0, 0.7 ± 0.7, 1.5 ± 0.7, 6.6 ± 0.7, 13.9 ± 0.7

---

O=C(CS)C(F)=S < COC(=S)C(F)=S < OCC(=S)C(F)=S < FC(=S)C1(S)CO1 < C=[O+]/C(S)=C(/F)[S-] < C=[O+]/C(S)=C(\F)[S-] < [O-]CC(=[SH+])C(F)=S
0.0, 6.7 ± 0.5, 7.4 ± 0.5, 23.2 ± 0.5, 51.7 ± 0.6, 54.4 ± 2.1, 57.0 ± 2.1

---

C#CC1C[NH+]=C(C)O1 < C#CC(=C)/[NH+]=C(/C)O < C#CC1C[NH+]1C(C)=O < C#CC1C/[N+]1=C(\C)O < C#CC1C[NH+]1C(=C)O
0.0, 6.5 ± 0.6, 29.4 ± 0.6, 31.1 ± 0.6, 42.4 ± 0.6

---

C/C(=C\C=O)B(N)O < NB1O[C@H]2C[C@@H]1CO2 < NB(O)C/C=C\C=O < OB1N[C@H]2C[C@@H]1CO2 < C=CC(C=O)B(N)O < NB(O)C1C=COC1 < NB(O)[C@H]1C[C@@H]1C=O
0.0, 0.2 ± 0.6, 0.4 ± 0.6, 2.1 ± 0.6, 2.2 ± 0.6, 3.6 ± 0.6, 4.6 ± 0.6

---

CO[C@H]1CC(=O)C[C@]1(F)CCl < CO[C@H]1CCC(=O)[C@]1(F)CCl < CO[C@H]1C=C[C@H](O)[C@]1(F)CCl < CO[C@H]1C[C@@H]2O[C@@H]2[C@]1(F)CCl
0.0, 5.5 ± 0.8, 19.7 ± 0.8, 27.1 ± 0.8

---

CO/C=C(/C=S)OC < CO/C(=C/S)C1CO1 < C[O+](C)/C(C=O)=C\[S-] < C=[O+]/C(=C\[S-])COC
0.0, 8.5 ± 0.6, 24.1 ± 0.6, 35.1 ± 0.6